Calculated reaction path (gas phase, electronic energies; ±0.6 kcal/mol)

C[C@@]1(F)C[C@]1(O)CN → C=C(C)C(O)(F)CN

Start (Å)
C -2.32 -0.36 -0.59
C -1.17 0.18 0.19
F -1.42 1.45 0.66
C -0.34 -0.68 1.10
C 0.26 -0.11 -0.16
O 0.50 -1.05 -1.17
C 1.31 0.97 -0.05
N 2.65 0.48 0.25
H -3.21 -0.41 0.04
H -2.09 -1.36 -0.95
H -2.53 0.28 -1.45
H -0.55 -1.74 1.11
H -0.02 -0.24 2.03
H 0.41 -0.61 -2.02
H 1.01 1.69 0.71
H 1.35 1.51 -1.00
H 2.88 -0.26 -0.40
H 2.65 0.06 1.17

Saddle point (Å), 46.0 kcal/mol above the start
C -2.02 -0.76 -0.61
C -0.95 -0.06 0.18
F -1.51 1.62 -0.10
C -0.76 -0.42 1.51
C 0.29 0.21 -0.46
O 0.53 -0.20 -1.68
C 1.42 0.99 0.13
N 2.69 0.28 0.19
H -2.95 -0.73 -0.05
H -1.76 -1.81 -0.80
H -2.20 -0.24 -1.55
H -1.47 -1.06 2.00
H 0.06 -0.03 2.09
H -0.26 -0.63 -2.04
H 1.14 1.35 1.11
H 1.54 1.87 -0.50
H 2.99 -0.00 -0.74
H 2.60 -0.56 0.74

Product (Å), -15.4 kcal/mol from the start
C -1.93 -0.96 -0.52
C -0.83 -0.27 0.24
F -0.67 1.73 -0.92
C -0.70 -0.41 1.56
C 0.09 0.61 -0.58
O 0.50 -0.00 -1.75
C 1.34 1.12 0.11
N 2.35 0.13 0.41
H -2.63 -1.43 0.16
H -1.53 -1.74 -1.17
H -2.47 -0.25 -1.14
H -1.39 -1.02 2.12
H 0.07 0.09 2.12
H -0.26 -0.38 -2.19
H 1.05 1.65 1.02
H 1.77 1.86 -0.57
H 2.64 -0.32 -0.45
H 1.97 -0.61 0.99

Bond lengths, start to saddle to product (Å; atoms in order): C2–F3 1.38, 1.79, 2.32; C4–C5 1.51, 2.32, 2.49; F3–C5 2.43, 2.31, 1.40